Computed activation energies (gas phase, no zero-point energy; relative to separate molecules; from a machine-learned potential)

reaction, barrier (kJ/mol)
CC[C@@H]1N(CC)[C@]1(C)F -> CC/C=[N+](/CC)[C-](C)F | 195 ± 3
CC[C@@H]1N(CC)[C@]1(C)F -> C=C1C(CC)N1CC.F | 219 ± 3
CC[C@@H]1N(CC)[C@]1(C)F -> C/C=C\C(C)(F)NCC | 270 ± 3
CC[C@@H]1N(CC)[C@]1(C)F -> CC[C-]1[NH+](CC)C1(C)F | 282 ± 3
CC[C@@H]1N(CC)[C@]1(C)F -> C=C(F)C(CC)NCC | 296 ± 3
CC[C@@H]1N(CC)[C@]1(C)F -> C/C=N/C(C)(F)CCC | 302 ± 9
C=c1onc(C)c1=C.CP(C)C(=O)F -> Cc1noc2c1CC(F)(P(C)C)OC2 | 108 ± 4
C=c1onc(C)c1=C.CP(C)C(=O)F -> Cc1noc(C)c1CCP(C)C(=O)F | 192 ± 4
C/N=C\OCl.FCOCS -> CNC(OCl)SCOCF | 104 ± 3
C/N=C\OCl.FCOCS -> C/N=C\SCOCF.OCl | 175 ± 3
BC/C=N/CC.CPNC#CN -> CC[NH+]1[BH2-]CC1C(=C=N)NPC | 78 ± 4
C=C=C1ONC1O -> C=C=C=O.N=CO | 107 ± 9
C=C=C1ONC1O -> CC#CONC=O | 202 ± 2
C=C=C1ONC1O -> C=C=CONC=O | 228 ± 2
C=C=C1ONC1O -> C=C=C1C=NO1.O | 254 ± 2
C[Si](Cl)(CCN)C(O)=S -> C[Si](Cl)(CCN)C(=O)S | 134 ± 3
C[Si](Cl)(CCN)C(O)=S -> C=C[Si](C)(Cl)C(O)=S.N | 257 ± 3
C[Si](Cl)(CCN)C(O)=S -> C[SiH](Cl)CCN.O=C=S | 288 ± 3
C/C(N)=C(\C)CN=S -> CC(=N)C1(C)CN1S | 51 ± 9
C/C(N)=C(\C)CN=S -> C=C(N)C1(C)CN1S | 115 ± 9
C/C(N)=C(\C)CN=S -> C=C(C)C(C)(N)N=S | 146 ± 9
C/C(N)=C(\C)CN=S -> C/C(N)=C(C)/C=N/S | 189 ± 9
C=C[C@@H](S)[C@@H](Cl)CCC -> C/C=C(\S)C(Cl)CCC | 228 ± 3